Computed reactions, easiest found (gas phase, no zero-point energy; products apart, ions in contact)

From CC(=N)OC(O)CCO

| product | barrier (kcal/mol) | reaction energy (kcal/mol) |
|---|---|---|
| CC(N)=O.O=CCCO | 16.5 ± 0.6 | +1.4 ± 0.6 |
| CC(N)=O.O/C=C/CO | 48.8 ± 0.6 | +11.1 ± 0.6 |
| CC(=N)O.O/C=C/CO | 55.9 ± 0.6 | +21.7 ± 0.6 |
| CC(=N)OCCC(O)O | 66.0 ± 0.6 | +0.7 ± 0.6 |
| C=C=N.OCCC(O)O | 84.7 ± 0.6 | +37.8 ± 0.6 |
| CC(=N)OC=O.CCO | 92.6 ± 0.6 | +12.7 ± 0.6 |
| C=O.CC(=N)OC(C)O | 98.9 ± 0.6 | +16.9 ± 0.6 |

From C=C(C)C1=CN1C

| product | barrier (kcal/mol) | reaction energy (kcal/mol) |
|---|---|---|
| C=NC=C=C(C)C | 23.7 ± 0.6 | -37.3 ± 0.5 |

From C[C@@H]1CCCO[C@]1(C)Br

| product | barrier (kcal/mol) | reaction energy (kcal/mol) |
|---|---|---|
| Br.C=C1OCCCC1C | 30.8 ± 0.7 | +26.8 ± 0.7 |
| C=C(Br)C(C)CCCO | 78.9 ± 0.6 | +21.3 ± 0.6 |
| C[C@@H]1CC[C@H](Br)O[C@@H]1C | 81.0 ± 0.7 | +4.6 ± 0.6 |
| C=CC[C@@H](C)[C@](C)(O)Br | 84.8 ± 0.6 | +15.5 ± 0.6 |
| CC1=C(C)[OH+]CCC1.[Br-] | 88.6 ± 0.6 | +60.0 ± 0.7 |
| C[C@H](CCC=O)[C@@H](C)Br | 93.4 ± 2.1 | +7.8 ± 0.6 |

From O=C(Cl)CC1CN1

| product | barrier (kcal/mol) | reaction energy (kcal/mol) |
|---|---|---|
| Cl.O=C=CC1CN1 | 43.1 ± 0.5 | +29.0 ± 0.5 |
| [CH2-]/[NH+]=C/CC(=O)Cl | 47.0 ± 0.5 | +23.2 ± 0.5 |
| NC/C=C/C(=O)Cl | 50.5 ± 0.5 | -11.3 ± 0.5 |
| O[C@@]1(Cl)C[C@@H]2CN21 | 60.6 ± 0.5 | +19.5 ± 0.5 |
| N=CCCC(=O)Cl | 63.7 ± 2.1 | -17.6 ± 0.5 |
| Cl.O=C1CC2CN12 | 65.8 ± 0.5 | +24.3 ± 0.5 |
| O/C(Cl)=C/C1CN1 | 76.5 ± 0.5 | +19.4 ± 0.5 |
| ClCC1CN1.[C-]#[O+] | 82.1 ± 0.5 | +11.6 ± 0.5 |
| Cl.O=C1C=NCC1 | 88.0 ± 0.5 | -6.0 ± 0.5 |
| C1=NC1.CC(=O)Cl | 105.2 ± 0.5 | +31.8 ± 0.5 |